Lowest calculated barriers found (gas phase, no zero-point energy; relative to the pair in contact; products in contact)

Reactions of C#CCS(=O)(=O)Cl.[Cl-]

| product | reaction energy (kcal/mol) | barrier (kcal/mol) |
|---|---|---|
| C#CCCl.O=S([O-])Cl | -11 ± 1 | 17 ± 1 |
| C=C=CCl.O=S([O-])Cl | -11 ± 1 | 23 ± 1 |
| O=S(=O)(Cl)Cl.[CH-]=C=C | 38 ± 2 | 45 ± 2 |
| C#CC=S(=O)([O-])Cl.Cl | 10 ± 1 | 69 ± 1 |


Reactions of COCCS(=O)(=O)Cl.[Cl-]

| product | reaction energy (kcal/mol) | barrier (kcal/mol) |
|---|---|---|
| COCCCl.O=S([O-])Cl | -11 ± 1 | 21 ± 1 |
| CCl.O=S(=O)(Cl)CC[O-] | 33 ± 1 | 41 ± 1 |
| C=S(=O)([O-])Cl.COCCl | 29 ± 1 | 43 ± 1 |
| O=S(=O)(Cl)Cl.[CH2-]COC | 54 ± 2 | 63 ± 2 |